Isomers by computed energy, kJ/mol (electronic energies, gas phase; best shapes found; machine-learned potential, ±3 kJ/mol)

CC/C=C/C(=O)O/N=C\C(=O)O < O=C(O)/C=N\OC(=O)CC1CC1 < O=C1ONC=C(O)OC1C1CC1
0, 39, 142

---

C=N/C(C#CC)=C\NC(=O)O < C=NC(C#CC)/C=N/C(=O)O < O=C(O)/N=C/C1C#CCCN1
0, 89, 178

---

CC1C[SiH2]OC1=O < C=C(C)C(=O)O[SiH3] < CC1(C[SiH3])OC1=O < C=C1CC1(O)O[SiH3]
0, 80, 270, 300

---

CC(C)/C=N/OC(=O)CO < CC(C)=CNOC(=O)CO < CC(C)/C=N/O/C(O)=C\O < CC(C)/C=N/OC1(O)CO1
0, 33, 108, 118